Isomers by computed energy, kcal/mol (gas phase, electronic energies; best shapes found; ±0.7 kcal/mol)

NC1=CC(N)=NSC1S  0
NC1=NSC(S)=C(N)C1  0
NC1=CC(N)=C(S)SN1  8
N=C(N)/C=C(/N)C(=S)S  9

---

CCSSC(Cl)(OC)C(C)=N  0
C=C(N)C(Cl)(OC)SSCC  3
CCSS[C@](Cl)(OC)[C@H]1CN1  16
[CH-]=C([NH3+])C(Cl)(OC)SSCC  69